Addition, calculated barrier (gas phase, electronic energies; relative to the pair in contact; machine-learned potential, ±0.6 kcal/mol)

(barrier; kcal/mol)
C#CC#CC.C=C[O-]>>[CH-]=C(C#CC)OC=C  27
C#Cc1ccco1.O=N[O-]>>[CH-]=C(ON=O)c1ccco1  26
C#C.O=P([O-])(O)O>>C=COP(=O)([O-])O  30
C#CC(=O)O.CC#[O+]>>C=C=[O+]C(=C)C(=O)O  50
C#CC(N)=O.[Cl-]>>NC([O-])=C=CCl  24
C#Cc1ccc(OC)cc1.[Cl-]>>COc1ccc(/[C-]=C/Cl)cc1  34
C#CCc1ccccc1.C[S-]>>[CH-]=C(Cc1ccccc1)SC  16
C#CCC(C)=O.CC(=O)[O-]>>CC(=O)C/[C-]=C/OC(C)=O  40
C#CSC.C[S-]>>CS/[C-]=C\SC  11
C#CCCl.CC(=O)[O-]>>CC(=O)O/C=[C-]\CCl  22
C#CCN.[CH2-]C#N>>N#CC/C=[C-]\CN  10
C#CC=O.O=[N+]=O>>O=C=C=C[N+](=O)O  35
C#Cc1ccncc1.[OH-]>>OC=C=C1C=C[N-]C=C1  7
C#Cc1ccc(F)cc1.[F-]>>[CH-]=C(F)c1ccc(F)cc1  13
C#Cc1ccccc1.[Cl-]>>Cl/C=[C-]/c1ccccc1  31
C#CCC(C)=O.CC(=O)[O-]>>[CH-]=C(CC(C)=O)OC(C)=O  29
C#Cc1ccc(F)cc1.C=[NH2+]>>C=[NH+]/C=C/c1ccc(F)cc1  46
C#CS(C)(=O)=O.[Br-]>>CS(=O)([O-])=C=CBr  19
C#CC(C)=O.O=[N+]=O>>C#CC(=C)O[N+](=O)O  45
C#COC(F)(F)F.CC(=O)[O-]>>CC(=O)O/C=[C-]\OC(F)(F)F  6
C#COc1ccccc1.[CH2-]C#N>>N#CC/C=[C-]\Oc1ccccc1  10
C#COc1ccccc1.C[S-]>>[CH-]=C(Oc1ccccc1)SC  10
C#CC(=O)OC.[C-]#N>>[CH-]=C(C#N)C(=O)OC  21
C#C.[CH2-]C#N>>[CH-]=CCC#N  14
C#Cc1ccc(C#N)cc1.C=[O+]C>>C#CC1=CCC(C#N)(C[O+]=C)C=C1  34